Lowest calculated barriers found (electronic energies, gas phase; reactants and products apart; ±0.6 kcal/mol)

reaction, reaction energy, barrier (kcal/mol)
C/N=C/CCl.O=CO >> CNC(CCl)OC=O  -13  10
C/N=C/CCl.O=CO >> CN(/C=C/Cl)C(O)O  5  33
C/N=C/CCl.O=CO >> C=NC(CCl)C(O)O  -1  44
C/N=C/CCl.O=CO >> C=NC(CCl)OCO  9  50
C/N=C\CC(C)=O.O=CO >> CNC(CC(C)=O)OC=O  -18  2
C/N=C\CC(C)=O.O=CO >> C=NC(CC(C)=O)C(O)O  -5  42
C/N=C/S.O=CO >> CN(C=S)C(O)O  -13  11
C/N=C/S.O=CO >> CNC(S)OC=O  -8  12
C/N=C/S.O=CO >> C=NC(S)C(O)O  1  50
C/N=C/S.O=CO >> C=NC(S)OCO  15  54
C=NCCN.O=CO >> NCCNCOC=O  -16  10
C=NCCN.O=CO >> C=NCCNC(O)O  -2  34
C=NCCN.O=CO >> C=NCCNC=O.O  -7  38
C/N=C/C(C)C.O=CO >> C=NC(OCO)C(C)C  10  50
C/N=C/OC(F)(F)F.O=CO >> CNC(OC=O)OC(F)(F)F  -11  17
C/N=C/OC(F)(F)F.O=CO >> C=NC(OC(F)(F)F)C(O)O  3  51
C/N=C/OC(F)(F)F.O=CO >> C=NC(OCO)OC(F)(F)F  11  51
C=NC.O=CO >> CNCOC=O  -16  7
C=NC.O=CO >> C=NCC(O)O  -4  44
C=NC.O=CO >> CN(C=O)CO  -19  46
C=NC.O=CO >> C=NC.O.[C-]#[O+]  9  46
C/N=C/c1ccco1.O=CO >> C/N=C/C1(OC=O)CC=CO1  4  37
C/N=C/c1ccco1.O=CO >> C/N=C/[C@H]1OC=C[C@@H]1OC=O  6  42
C/N=C/c1ccco1.O=CO >> CN/C=C1/OC=CC1C(=O)O  -4  43
C/N=C/c1ccco1.O=CO >> C=NC(c1ccco1)C(O)O  4  45
C=NCSC.O=CO >> CSCNCOC=O  -16  8
C=NCSC.O=CO >> CS/C=N\CC(O)O  -9  43
C=NCSC.O=CO >> CS/C=N/CC(O)O  -10  44
C=NCSC.O=CO >> CSC/N=C/C(O)O  -5  78
C/N=C/C1CCC1.O=CO >> CNC(OC=O)C1CCC1  -14  22
C/N=C/C1CCC1.O=CO >> C=NC(C(O)O)C1CCC1  -1  47
C/N=C\F.O=CO >> CNC(F)OC=O  -13  11
C/N=C\F.O=CO >> C/N=C\OC=O.F  1  28
C/N=C\F.O=CO >> C=NC(F)C(O)O  3  47
C#[N+][O-].C/N=C\C(N)=O >> C/N=C\C(=N)O/C=N\O  -12  13
C#[N+][O-].C/N=C\C(N)=O >> C/N=C\C1(N)OC=NO1  -22  20